Easiest reactions found, calculated (gas phase, electronic energies; products apart; from a machine-learned potential)

# C[C@@H](Cl)[C@H](C#CS)N=C=N
→ CC(Cl)C=C=C(S)NC#N: energy change -5.3 ± 0.7 kcal/mol; barrier 35.2 ± 0.7 kcal/mol
→ CC(Cl)C=C=C=S.N=C=N: energy change 12.3 ± 0.7 kcal/mol; barrier 40.6 ± 0.7 kcal/mol
→ C/C(Cl)=C/C#CS.N#CN: energy change 8.5 ± 0.7 kcal/mol; barrier 49.8 ± 0.7 kcal/mol
→ C=CC(C#CS)N=C=N.Cl: energy change 22.4 ± 0.7 kcal/mol; barrier 62.0 ± 0.7 kcal/mol
→ C/C(Cl)=C/C#CS.N=C=N: energy change 11.9 ± 0.7 kcal/mol; barrier 66.7 ± 2.1 kcal/mol
→ C[C@@H](Cl)[C@H](C#CS)NC#N: energy change -3.6 ± 0.7 kcal/mol; barrier 73.2 ± 0.8 kcal/mol